Calculated barriers (gas phase, no zero-point energy; closed-shell steps only)

From N#CCC(F)CN

| product | barrier (kcal/mol) | kind |
|---|---|---|
| F.N#C/C=C/CN | 60.3 ± 0.5 | loss of hydrogen fluoride |
| F.N#C/C=C\CN | 60.7 ± 0.5 | loss of hydrogen fluoride |
| N=C1CC(F)CN1 | 66.5 ± 0.5 |  |
| N#CC[C-](F)C[NH3+] | 69.9 ± 0.5 | [1,3] hydrogen shift |
| C=C=N.N/C=C/F | 77.1 ± 0.5 |  |
| FC1C[C]NNC1 | 91.8 ± 0.5 |  |
| N=C=CC(F)CN | 96.7 ± 0.5 |  |

From CCC(F)CCOC

| product | barrier (kcal/mol) | kind |
|---|---|---|
| C/C=C\CCOC.F | 60.3 ± 0.6 | loss of hydrogen fluoride |
| CC/C=C/COC.F | 61.1 ± 0.6 | loss of hydrogen fluoride |
| C=CC(F)CC.CO | 70.3 ± 0.6 | loss of methanol |
| CCC1CCOC1.F | 85.3 ± 0.7 | loss of hydrogen fluoride |

From FC(CBr)c1ccccc1

| product | barrier (kcal/mol) | kind |
|---|---|---|
| Br/C=C/c1ccccc1.F | 62.4 ± 0.7 | loss of hydrogen fluoride |
| Br.C=C(F)c1ccccc1 | 63.0 ± 0.7 | loss of hydrogen bromide |
| F[C@@H]1[C@@H](Br)C12C=CCC=C2 | 90.1 ± 0.8 |  |
| FC(CBr)=C1C=CCC=C1 | 96.6 ± 0.7 | [1,5] hydrogen shift |

From Fc1ccc(CC(F)S)cc1

| product | barrier (kcal/mol) | kind |
|---|---|---|
| F.Fc1ccc(CC=S)cc1 | 48.7 ± 0.8 | loss of hydrogen fluoride |
| F.Fc1ccc(/C=C/S)cc1 | 58.3 ± 0.8 | loss of hydrogen fluoride |
| C=C1C=CC(F)=CC1.FC=S | 59.1 ± 0.8 |  |
| FC1=C[C@@H]2S[C@@H](F)C[C@H]2C=C1 | 69.4 ± 2.2 |  |
| FC1=CC=C2C[C@@H](F)S[C@H]2C1 | 71.8 ± 0.8 |  |
| F/C=C/c1ccc(F)cc1.S | 74.7 ± 0.8 | loss of hydrogen sulfide |

From CC#CC(F)CC(F)(F)F

| product | barrier (kcal/mol) | kind |
|---|---|---|
| CC#C/C=C/C(F)(F)F.F | 60.1 ± 0.7 | loss of hydrogen fluoride |
| C=C=C=CCC(F)(F)F.F | 71.8 ± 0.7 | loss of hydrogen fluoride |
| CC#CC(F)C=C(F)F.F | 73.7 ± 0.7 | loss of hydrogen fluoride |
| CC1=CC1(F)CC(F)(F)F | 80.9 ± 0.7 |  |
| C/C=C1/[C@@H](C(F)(F)F)[C@H]1F | 99.0 ± 0.7 |  |
| C=C(F)F.CC(F)=C=CF | 99.6 ± 0.7 |  |
| C#CC.F/C=C\C(F)(F)F | 114.0 ± 0.7 |  |

From C=CCC(N)F

| product | barrier (kcal/mol) | kind |
|---|---|---|
| C=C/C=C\N.F | 44.8 ± 0.4 | loss of hydrogen fluoride |
| C=CCC=N.F | 45.7 ± 0.4 | loss of hydrogen fluoride |
| C=C/C=C/N.F | 47.4 ± 0.4 | loss of hydrogen fluoride |
| C=CC.N=CF | 57.5 ± 0.4 | loss of propene |
| C=C/C=C/F.N | 74.1 ± 0.4 | loss of ammonia |

From C=C(C)C(C)F

| product | barrier (kcal/mol) | kind |
|---|---|---|
| C=CC(=C)C.F | 58.0 ± 0.4 | loss of hydrogen fluoride |
| C/C=C(/C)CF | 68.1 ± 0.4 | [1,3] shift of a group |
| C[C@@H]1C[C@@]1(C)F | 70.0 ± 0.4 |  |
| CC(C)=C(C)F | 79.4 ± 0.4 | [1,3] hydrogen shift |
| C=C1CC1C.F | 82.4 ± 2.0 | loss of hydrogen fluoride |

From OCC(O)F

| product | barrier (kcal/mol) | kind |
|---|---|---|
| F.O=CCO | 47.7 ± 0.4 | loss of hydrogen fluoride |
| F.OC1CO1 | 55.2 ± 0.4 | loss of hydrogen fluoride |
| F.O/C=C\O | 57.6 ± 0.3 | loss of hydrogen fluoride |
| F.O/C=C/O | 66.3 ± 0.3 | loss of hydrogen fluoride |
| CC(=O)F.O | 74.5 ± 0.4 | loss of water |
| FC1CO1.O | 75.5 ± 0.4 | loss of water |
| C=C(O)F.O | 86.5 ± 0.4 | loss of water |
| O.O/C=C/F | 86.9 ± 0.4 | loss of water |
| CO.O=CF | 93.2 ± 0.4 | loss of methanol |
| O=CC(O)F.[H][H] | 95.0 ± 0.4 | loss of hydrogen |

From CC(=O)NCC(F)c1ccc(Cl)cc1

| product | barrier (kcal/mol) | kind |
|---|---|---|
| C/C(O)=N\CC(F)c1ccc(Cl)cc1 | 48.8 ± 1.0 | [1,3] hydrogen shift |
| CC(=O)N/C=C\c1ccc(Cl)cc1.F | 64.3 ± 1.0 | loss of hydrogen fluoride |
| C.O=C=NCC(F)c1ccc(Cl)cc1 | 88.0 ± 1.0 | loss of methane |
| CC1=NC[C@@H](F)C2=CC=C(Cl)C[C@H]2O1 | 98.0 ± 1.0 |  |

From CP(C)CC(F)C1CCC1

| product | barrier (kcal/mol) | kind |
|---|---|---|
| CP(C)CC=C1CCC1.F | 61.6 ± 0.7 | loss of hydrogen fluoride |
| C=CCCC(F)CP(C)C | 79.0 ± 2.1 |  |

From C#CC(C)F

| product | barrier (kcal/mol) | kind |
|---|---|---|
| C#CC=C.F | 61.8 ± 0.3 | loss of hydrogen fluoride |
| CC=C=CF | 66.5 ± 0.3 | [1,3] shift of a group |
| CC1C=C1F | 78.7 ± 2.0 |  |
| C=C1CC1F | 86.2 ± 2.0 |  |

From CC(=O)CC(F)c1ccncc1

| product | barrier (kcal/mol) | kind |
|---|---|---|
| CC(=O)/C=C/c1ccncc1.F | 57.7 ± 0.8 | loss of hydrogen fluoride |
| C[C@@]12C[C@H](F)C3=C[C@@H]1N=C[C@H]3O2 | 83.4 ± 0.9 |  |
| C[C@@]12C[C@@H](F)C3=C[C@@H]1N=C[C@H]3O2 | 85.0 ± 0.9 |  |
| C=C(F)c1ccncc1.CC=O | 85.0 ± 0.8 | loss of acetaldehyde |
| C=C=O.CC(F)c1ccncc1 | 92.2 ± 0.8 | loss of ketene |
| C.O=C=CC(F)c1ccncc1 | 96.8 ± 0.8 | loss of methane |